[1,2] hydrogen shift, calculated (electronic energies, gas phase; closed-shell steps only; from a machine-learned potential)

reaction energy in kcal/mol
CC(C#N)=C1NN1 | C[C-](C#N)C1=N[NH2+]1 | 12.9 ± 0.5
C/C(S)=C/CC=S | CC(=[SH+])/C=C\C[S-] | 34.6 ± 2.1
CNC(O)N=O | CN/C(O)=[NH+]\[O-] | -4.3 ± 0.4
CC(=O)C(C)C(C)(C)NO | CC(=O)C(C)C(C)(C)[NH2+][O-] | 17.7 ± 0.7
[C-]1=CCC=[NH+]1 | C1=CN=CC1 | -53.3 ± 0.3
C=C=C1C=CN1 | C=C=C1C[C]N1 | 25.1 ± 0.4
FCC1=[O+]C[BH-]1Cl | FCC1OCB1Cl | -15.8 ± 0.5
NC(F)(N=O)/C(Cl)=C/N=O | N[C@@](F)(N=O)[C@H](Cl)C#[N+][O-] | -3.0 ± 0.7
C/C=C1\NC=NC1=N | C/C=C1\N[C]NC1=N | 21.0 ± 0.6
CO/C([O-])=N/CC=O | [CH2-][OH+]/C([O-])=N/CC=O | 72.0 ± 0.6
[C-]1=CCC=[NH+]1 | [C]1CC=CN1 | -19.5 ± 0.3
CC/C(O)=N\O | CC/C(O)=[NH+]\[O-] | 19.3 ± 0.4